Calculated reactions (gas phase, electronic energies; relative to separate molecules; ±0.6 kcal/mol)

# CC#CCC#N.NC1CC=NC1

| product | barrier (kcal/mol) | kind |
|---|---|---|
| C/C(=C\CC#N)N1C=CC(N)C1 | 42 | addition |

# C[C@@H]1N=C[C@]1(C)N=N

| product | barrier (kcal/mol) | kind |
|---|---|---|
| C/C=N/C=C(/C)N=N | 35 | ring opening |
| C/C=N\C=C(/C)N=N | 36 | ring opening |
| C=C/N=C\C(C)=N/N | 36 |  |
| C=C/N=C\C(C)=N\N | 49 |  |
| C#N.C/C=C(/C)N=N | 64 | retro-[2+2] cycloaddition |